Computed reactions, easiest found (electronic energies, gas phase; relative to separate molecules; from a machine-learned potential)

C#[N+][O-].O=C1C=C(OC(F)(F)F)C(=O)N1
  O=C1NC(=O)[C@]2(OC(F)(F)F)ON=C[C@H]12   activation energy 11.2 ± 1.1 kcal/mol   ΔE -44.0 ± 1.1 kcal/mol  ([3+2] cycloaddition)
  O=C1C=C(OC(F)(F)F)C2(N1)OC=NO2   activation energy 21.7 ± 1.1 kcal/mol   ΔE -24.9 ± 1.1 kcal/mol  ([3+2] cycloaddition)

* * *

C#[N+][O-].O=C1C=CC(=O)N1
  O=C1NC(=O)[C@H]2C=NO[C@@H]12   activation energy 9.6 ± 0.7 kcal/mol   ΔE -42.4 ± 0.7 kcal/mol  ([3+2] cycloaddition)
  O=C1C=CC(O/C=N\O)=N1   activation energy 17.7 ± 0.7 kcal/mol   ΔE 3.0 ± 0.7 kcal/mol  (addition)
  O=C1C=CC(=O)N1/C=N\O   activation energy 31.1 ± 0.7 kcal/mol   ΔE -26.6 ± 0.7 kcal/mol  (addition)
  C=NOC1=CC(=O)NC1=O   activation energy 44.1 ± 0.8 kcal/mol   ΔE -16.0 ± 0.7 kcal/mol  (addition)
  O=C1C=CC(O[C]N[O-])=[NH+]1   activation energy 61.7 ± 0.7 kcal/mol   ΔE 48.3 ± 2.1 kcal/mol  (addition)

* * *

C#[N+][O-].CCC1=CC(=O)NC1=O
  CC[C@]12ON=C[C@H]1C(=O)NC2=O   activation energy 10.2 ± 0.8 kcal/mol   ΔE -43.1 ± 0.9 kcal/mol  ([3+2] cycloaddition)
  CC[C@]12C=NO[C@H]1C(=O)NC2=O   activation energy 12.0 ± 0.8 kcal/mol   ΔE -40.3 ± 0.9 kcal/mol  ([3+2] cycloaddition)
  CCC1=CC(=O)NC12OC=NO2   activation energy 19.9 ± 0.9 kcal/mol   ΔE -24.3 ± 0.9 kcal/mol  ([3+2] cycloaddition)
  CCC1=CC2(NC1=O)OC=NO2   activation energy 20.8 ± 0.8 kcal/mol   ΔE -23.8 ± 0.9 kcal/mol  ([3+2] cycloaddition)
  CCC1=CC(O/C=N\[O-])=[NH+]C1=O   activation energy 35.2 ± 2.2 kcal/mol   ΔE 34.6 ± 2.2 kcal/mol  (addition)

* * *

C#[N+][O-].O=C1C=C([SiH3])C(=O)N1
  O=C1N=C(O/C=N\O)C=C1[SiH3]   activation energy 17.5 ± 0.8 kcal/mol   ΔE -3.8 ± 0.8 kcal/mol  (addition)
  O=C1C=C([SiH3])C(=O)N1/C=N\O   activation energy 31.0 ± 0.8 kcal/mol   ΔE -26.8 ± 0.8 kcal/mol  (addition)
  O=NCN1C(=O)C=C([SiH3])C1=O   activation energy 61.1 ± 0.8 kcal/mol   ΔE -16.4 ± 0.8 kcal/mol  (addition)

* * *

C#[N+][O-].NCC1=CC(=O)NC1=O
  NC[C@]12ON=C[C@H]1C(=O)NC2=O   activation energy 10.5 ± 0.8 kcal/mol   ΔE -45.3 ± 0.9 kcal/mol  ([3+2] cycloaddition)
  NCC1=CC(=O)N=C1O/C=N\O   activation energy 18.1 ± 0.8 kcal/mol   ΔE -3.0 ± 0.8 kcal/mol  (addition)
  C=NOC1=C(CN)C(=O)NC1=O   activation energy 43.0 ± 0.9 kcal/mol   ΔE -22.9 ± 0.8 kcal/mol  (addition)

* * *

C=CC1=CC(=O)NC1=O.c1ccoc1
  C=C[C@]12C(=O)NC(=O)[C@H]1[C@@H]1C=C[C@H]2O1   activation energy 16.2 ± 1.0 kcal/mol   ΔE -11.9 ± 1.0 kcal/mol  ([4+2] cycloaddition)
  C=CC1=CC(=O)N=C1OC1C=CCO1   activation energy 41.1 ± 1.0 kcal/mol   ΔE 20.7 ± 1.0 kcal/mol  (addition)
  C=C=C1C(=O)NC(=O)[C@H]1[C@@H]1C=COC1   activation energy 51.4 ± 1.0 kcal/mol   ΔE 7.5 ± 1.0 kcal/mol  (addition)
  C=CC1=C(O)NC(=O)C1c1ccoc1   activation energy 88.9 ± 1.0 kcal/mol   ΔE -2.8 ± 1.0 kcal/mol  (addition)